Computed barriers for different R in [R]C#N with pyrrole ([4+2] cycloaddition) (gas phase, no zero-point energy; relative to separate molecules; lowest routes found; ±0.7 kcal/mol)

R = hydroxy: N#CO.c1cc[nH]c1 → OC1=N[C@H]2C=C[C@@H]1N2

| R | barrier (kcal/mol) | reaction energy (kcal/mol) |
|---|---|---|
| hydroxy | 31.9 | +5.9 |
| dimethylamino | 35.5 | +12.6 |
| H | 36.8 | +22.8 |
| aminomethyl | 37.8 | +22.3 |
| isopropyl | 38.4 | +23.5 |
| 2-hydroxyethyl | 40.5 | +24.4 |